Ring closure (ring of 6): 4 computed examples (electronic energies, gas phase; closed-shell steps only; machine-learned potential, ±0.6 kcal/mol)

reaction energy, barrier in kcal/mol
C=CC(=C=CNC)SC | CSC1=CC[NH+](C)C=[C-]1 | +36.0 | 55.4
C=C=C=C([SiH3])C(=C)OC | COC1=C([SiH3])C#CCC1 | +20.2 | 51.3
C=C=C(Br)C(=C)C(C)ON | C=C1[NH2+]OC(C)C(=C)[C-]1Br | +19.2 | 28.2
N=C=N/N=C(/CN)N=N | N=c1nnc(CN)n[nH]1 | -26.6 | 12.4